Lowest calculated barriers found (gas phase, no zero-point energy; products apart; closed-shell steps only)

**O=C(O)CSSC[SiH3]**
  OC1CSSC[SiH2]O1   barrier 42.8 ± 0.6 kcal/mol, reaction energy -24.5 ± 0.6 kcal/mol
  CSSCC(=O)O[SiH3]   barrier 57.7 ± 0.6 kcal/mol, reaction energy -20.6 ± 0.6 kcal/mol
  OC(O)=CSSC[SiH3]   barrier 69.3 ± 0.6 kcal/mol, reaction energy 18.2 ± 0.6 kcal/mol
  C[SiH2]SSCC(=O)O   barrier 70.1 ± 0.6 kcal/mol, reaction energy -25.1 ± 0.6 kcal/mol
  CSSC[SiH3].O=C=O   barrier 74.6 ± 0.6 kcal/mol, reaction energy -6.5 ± 0.6 kcal/mol

---

**O=C(O)CSSCO**
  C=O.O=C(O)C[SH]=S   barrier 38.2 ± 0.6 kcal/mol, reaction energy 43.4 ± 0.6 kcal/mol
  C=O.O=C(O)CSS   barrier 61.4 ± 0.6 kcal/mol, reaction energy 21.9 ± 0.6 kcal/mol
  O.O=C=CSSCO   barrier 75.9 ± 0.6 kcal/mol, reaction energy 36.1 ± 0.6 kcal/mol
  CSSCO.O=C=O   barrier 78.5 ± 0.6 kcal/mol, reaction energy -5.2 ± 0.6 kcal/mol
  OC1SSCC1(O)O   barrier 86.9 ± 0.6 kcal/mol, reaction energy 8.2 ± 0.6 kcal/mol

---

**CC#CCSSCCF**
  C=CSSCC#CC.F   barrier 65.9 ± 0.6 kcal/mol, reaction energy 12.7 ± 0.6 kcal/mol
  CC#CC=S.FCCS   barrier 66.8 ± 0.6 kcal/mol, reaction energy 26.1 ± 0.6 kcal/mol
  CC#CCS.FCC=S   barrier 71.2 ± 0.6 kcal/mol, reaction energy 31.5 ± 0.6 kcal/mol

---

**O=C(O)CCSSCCl**
  O=C(O)CCSCSCl   barrier 45.3 ± 0.7 kcal/mol, reaction energy 8.0 ± 0.6 kcal/mol
  O=C(O)CCS.S=CCl   barrier 70.5 ± 0.7 kcal/mol, reaction energy 25.4 ± 0.6 kcal/mol
  O=C(O)CC=S.SCCl   barrier 73.3 ± 0.6 kcal/mol, reaction energy 30.1 ± 0.7 kcal/mol
  C=CC(=O)O.SSCCl   barrier 73.6 ± 0.6 kcal/mol, reaction energy 24.5 ± 0.6 kcal/mol
  C=S.O=C(O)CCSCl   barrier 75.9 ± 2.1 kcal/mol, reaction energy 32.9 ± 0.6 kcal/mol
  OC(O)=CCSSCCl   barrier 76.8 ± 0.6 kcal/mol, reaction energy 22.5 ± 0.6 kcal/mol
  CCSSCCl.O=C=O   barrier 79.2 ± 0.6 kcal/mol, reaction energy -6.2 ± 0.6 kcal/mol

---

**CC(N)=C=C(C)PC=N**
  C/C(N)=C/C(C)=P/C=N   barrier 40.5 ± 0.7 kcal/mol, reaction energy -20.9 ± 0.6 kcal/mol
  CC#CC(C)N.N=C=P   barrier 53.9 ± 0.6 kcal/mol, reaction energy 24.4 ± 0.6 kcal/mol

---

**CSSCNC(C)=O**
  CSSC/N=C(\C)O   barrier 47.3 ± 0.6 kcal/mol, reaction energy 12.5 ± 0.6 kcal/mol
  CC(=O)NC=S.CS   barrier 67.2 ± 2.1 kcal/mol, reaction energy 17.6 ± 0.6 kcal/mol
  C=C(O)NCSSC   barrier 68.1 ± 0.6 kcal/mol, reaction energy 24.3 ± 0.6 kcal/mol
  CSSCOC(C)=N   barrier 70.6 ± 0.6 kcal/mol, reaction energy 18.2 ± 0.6 kcal/mol
  C=S.CC(=O)NCS   barrier 72.2 ± 0.6 kcal/mol, reaction energy 32.3 ± 0.6 kcal/mol
  C.CSSCN=C=O   barrier 87.7 ± 0.6 kcal/mol, reaction energy 16.8 ± 0.6 kcal/mol

---

**CCC(NP)(OCCl)C(C)=S**
  CC/C(OCCl)=C(/C)S.N=P   barrier 37.6 ± 0.8 kcal/mol, reaction energy 28.7 ± 0.8 kcal/mol
  C=O.CC/C(NP)=C(\C)SCl   barrier 38.6 ± 0.8 kcal/mol, reaction energy 12.7 ± 0.8 kcal/mol
  C=C(S)C(CC)(NP)OCCl   barrier 63.8 ± 0.8 kcal/mol, reaction energy 2.1 ± 0.8 kcal/mol
  C.CCC1(OCCl)NPC1=S   barrier 80.6 ± 0.8 kcal/mol, reaction energy 13.3 ± 0.8 kcal/mol

---

**OCCSSCc1ccc(Cl)cc1**
  OCC=S.SCc1ccc(Cl)cc1   barrier 74.6 ± 0.9 kcal/mol, reaction energy 28.5 ± 0.9 kcal/mol
  C=O.CSSCc1ccc(Cl)cc1   barrier 96.9 ± 0.9 kcal/mol, reaction energy 20.7 ± 0.9 kcal/mol